Calculated barriers (electronic energies, gas phase; closed-shell steps only; from a machine-learned potential, ±0.7 kcal/mol)

COc1ccc(C(C)O[N+](=O)[O-])cc1

| product | barrier (kcal/mol) | kind |
|---|---|---|
| COc1ccc(C(C)=O)cc1.O=NO | 43.7 |  |
| COC1=C[C@@H]2ON3O[C@@H](C)[C@]2(C=C1)O3 | 53.5 |  |

---

O=[N+]([O-])CCO[N+](=O)[O-]

| product | barrier (kcal/mol) | kind |
|---|---|---|
| O=CC[N+](=O)[O-].O=NO | 46.0 |  |
| C=CO[N+](=O)[O-].O=NO | 52.4 |  |
| C=O.C=[N+]([O-])O[N+](=O)[O-] | 64.0 | loss of formaldehyde |
| O=[N+]([O-])OC/C=[N+](\[O-])O | 64.3 | [1,3] hydrogen shift |
| O=NOCCO[N+](=O)[O-] | 68.5 | [1,2] shift of a group |